Loss of hydrogen cyanide: 8 computed examples (gas phase, electronic energies; products apart; closed-shell steps only)

(reaction energy, barrier; kcal/mol)
CN/C(C)=C/CC=N>>C#N.C/C=C(\C)NC  9.9 ± 0.6  101.9 ± 0.7
C=NNC#COC(=O)O>>C#N.N=C=COC(=O)O  -33.9 ± 0.6  28.0 ± 0.7
CN/C(C)=C/CC=N>>C#N.C=CC(C)NC  16.9 ± 0.6  52.9 ± 0.6
C=NCN(P)[C@@H](C)[C@H](C)Br>>C#N.C[C@H](Br)[C@H](C)N(C)P  2.1 ± 0.7  67.9 ± 0.7
C=NC(C)C(=O)CO>>C#N.C/C=C(\O)CO  12.6 ± 0.6  53.9 ± 0.6
C=NC(=S)N=S>>C#N.S=C=NS  -24.0 ± 2.0  23.1 ± 2.0
C=NC(C)C(=O)CO>>C#N.C/C=C(/O)CO  14.9 ± 0.6  52.9 ± 0.6
C=N/N=C/B(C)CC>>C#N.C=NB(C)CC  -29.3 ± 0.6  33.9 ± 0.6